Loss of acetone: 7 computed examples (electronic energies, gas phase; closed-shell steps only; from a machine-learned potential)

barrier in kcal/mol
C=CCC[C@H](O)[C@@H](O)CC(C)=O | C=CCCC(O)C=O.CC(C)=O | 94.2 ± 0.5
C=C1C=CC1(CO)C(C)(C)O | C=C1C=CC1CO.CC(C)=O | 89.5 ± 0.4
CC(=O)C[C@H](O)[C@H](O)c1ccco1 | CC(C)=O.O=CC(O)c1ccco1 | 95.9 ± 0.5
C=C(C)OC(C=O)C=O | CC(C)=O.O=C=CC=O | 58.4 ± 0.4
CC(=O)CC(O)CO | CC(C)=O.O=CCO | 90.3 ± 0.3
CN(N)CC(C)(C)O | CC(C)=O.CN(C)N | 91.5 ± 0.6
CS[C@H](O)[C@H](O)CC(C)=O | CC(C)=O.CSC(O)C=O | 92.6 ± 0.7